[2,3] sigmatropic shift, calculated (gas phase, electronic energies; closed-shell steps only; from a machine-learned potential)

barrier, reaction energy in kJ/mol
- CC(C)c1cccnc1N[N+](=O)[O-] → CC(C)C1(ON=O)C=CC=NC1=N: 196 ± 4, +65 ± 4
- CC(=O)c1cccnc1N[N+](=O)[O-] → CC(=O)C1(ON=O)C=CC=NC1=N: 222 ± 4, +68 ± 4
- O=[N+]([O-])Oc1ccccn1 → O=NOC1C=CC=NC1=O: 152 ± 9, -27 ± 3
- CC(=O)Nc1cccnc1N[N+](=O)[O-] → CC(=O)NC1(ON=O)C=CC=NC1=N: 155 ± 4, +66 ± 4
- O=[N+]([O-])Nc1ncccc1Cl → N=C1N=CC=CC1(Cl)ON=O: 212 ± 4, +56 ± 3
- NC(=O)c1cccnc1O[N+](=O)[O-] → NC(=O)C1(ON=O)C=CC=NC1=O: 167 ± 9, -18 ± 4
- O=[N+]([O-])Oc1ncccc1C(F)(F)F → O=NOC1(C(F)(F)F)C=CC=NC1=O: 165 ± 9, -13 ± 4
- O=[N+]([O-])Nc1ccccn1 → N=C1N=CC=CC1ON=O: 216 ± 3, +69 ± 3
- C#Cc1cccnc1O[N+](=O)[O-] → C#CC1(ON=O)C=CC=NC1=O: 143 ± 9, +4 ± 4
- O=Cc1cccnc1N[N+](=O)[O-] → N=C1N=CC=CC1(C=O)ON=O: 208 ± 4, +74 ± 4